Calculated reaction energies (electronic energies, gas phase; products in contact)

Reactions of CN(C)CC#[NH+]
→ C[N+]1(C)CC1=N: reaction energy 0.16 ± 0.02 eV
→ C=[N+](C)C[C]N: reaction energy 0.38 ± 0.02 eV
→ C[N+](C)=CC=N: reaction energy -0.94 ± 0.02 eV
→ C[NH+](C)CC#N: reaction energy -1.06 ± 0.02 eV
→ C[N+]1(C)C[C]N1: reaction energy 2.24 ± 0.02 eV
Reactions of [NH+]#CCS
→ N#CC[SH2+]: reaction energy 0.67 ± 0.01 eV
→ SC1=[NH+]C1: reaction energy 0.80 ± 0.01 eV
→ [NH2+]=C1CS1: reaction energy -0.49 ± 0.01 eV
→ [C]1C[SH+]N1: reaction energy 3.05 ± 0.01 eV
→ C1C2N[S+]12: reaction energy 1.28 ± 0.01 eV
Reactions of [NH+]#CCCO
→ N#CCC[OH2+]: reaction energy 0.58 ± 0.02 eV
→ C=C=[NH2+].C=O: reaction energy 0.80 ± 0.02 eV
→ C=CC#[NH+].O: reaction energy 0.36 ± 0.02 eV
→ [NH2+]=C1CCO1: reaction energy -0.74 ± 0.02 eV
→ [NH2+]=C=CCO: reaction energy 0.48 ± 0.02 eV
Reactions of [NH+]#CCOC(F)(F)F
→ N=C(F)C[O+]=C(F)F: reaction energy 0.84 ± 0.02 eV
→ F.N#CC[O+]=C(F)F: reaction energy 1.01 ± 0.02 eV
→ N#CC[OH+]C(F)(F)F: reaction energy 1.24 ± 0.02 eV
→ C=C=[NH+]F.O=C(F)F: reaction energy 2.81 ± 0.02 eV
Reactions of [NH+]#CCCC(=O)O
→ N=C1CCC(=[OH+])O1: reaction energy 0.12 ± 0.02 eV
→ N#CCCC(O)=[OH+]: reaction energy 0.19 ± 0.02 eV
→ N#CCCC(=O)[OH2+]: reaction energy 0.98 ± 0.02 eV
→ [NH+]#CCC=C(O)O: reaction energy 0.94 ± 0.02 eV
Reactions of COc1ccc(CC#[NH+])cc1
→ C[O+]=C1C=CC(=CC=N)C=C1: reaction energy 0.07 ± 0.03 eV
→ C[O+]=C1C=CC(C=C=N)C=C1: reaction energy 1.00 ± 0.03 eV
→ CO[C@]12C=C[C@@]3(C=C1)CC3=[NH+]2: reaction energy 2.59 ± 0.04 eV
Reactions of CC(=O)CCC#[NH+]
→ CC1=[O+]C(=N)CC1: reaction energy -0.08 ± 0.02 eV
→ CC(=[OH+])CCC#N: reaction energy 0.15 ± 0.02 eV
→ CC(=[OH+])CC=C=N: reaction energy 0.84 ± 0.02 eV
→ C.N#CCCC#[O+]: reaction energy 1.28 ± 0.02 eV
→ C=C(O)CCC#[NH+]: reaction energy 0.55 ± 0.02 eV
Reactions of [NH+]#CCCN
→ N=C1CC[NH2+]1: reaction energy -0.05 ± 0.02 eV
→ C=C=N.C=[NH2+]: reaction energy 0.75 ± 0.02 eV
→ N#CCC[NH3+]: reaction energy -0.74 ± 0.02 eV
→ N=C=CC[NH3+]: reaction energy 0.01 ± 0.02 eV